Easiest reactions found, calculated (gas phase, no zero-point energy; products apart; from a machine-learned potential, ±1.2 kJ/mol)

Reactant: C/C(O)=C/C(C)O
Product: C/C=C/C(C)=O.O
Reaction energy: 17 kJ/mol
Barrier: 127 kJ/mol

Reactant: C/C(O)=C/C(C)O
Product: C/C=C\C(C)=O.O
Reaction energy: 28 kJ/mol
Barrier: 133 kJ/mol

Reactant: C/C(O)=C/C(C)O
Product: CC(=O)CC(C)O
Reaction energy: -41 kJ/mol
Barrier: 194 kJ/mol

Reactant: C/C(O)=C/C(C)O
Product: CC(=O)/C=C(\C)O.[H][H]
Reaction energy: 85 kJ/mol
Barrier: 240 kJ/mol

Reactant: C/C(O)=C/C(C)O
Product: C.CC(=O)/C=C/O
Reaction energy: 38 kJ/mol
Barrier: 257 kJ/mol

Reactant: C/C(O)=C/C(C)O
Product: C=C(C)O.CC=O
Reaction energy: 72 kJ/mol
Barrier: 300 kJ/mol

Reactant: C/C(O)=C/C(C)O
Product: C=C/C=C(/C)O.O
Reaction energy: 59 kJ/mol
Barrier: 306 kJ/mol